[4+2] cycloaddition, calculated (electronic energies, gas phase; relative to separate molecules; closed-shell steps only; machine-learned potential)

(barrier, reaction energy; kcal/mol)
- C=CC(=C)C.N=Cc1ccc(F)cc1 → C=C(C)[C@H]1C[C@@H]2C=C(F)[C@H]1C=C2C=N: 36.6 ± 1.0, 4.2 ± 1.0
- C=CO.COC(=O)C=N → COC1=CNC(O)CO1: 44.9 ± 0.6, -1.4 ± 0.6
- C=CC(=C)OC.N=CC1CC1 → COC1=CCC(C2CC2)NC1: 30.9 ± 0.8, -29.0 ± 0.8
- C=CC=C.N=Cc1cccs1 → N=C[C@]12CC=CC[C@H]1C=CS2: 30.9 ± 0.8, -19.1 ± 0.8
- N=CC=O.O=CO → OC1OC=CNO1: 56.8 ± 0.5, 34.0 ± 0.5
- N=Cc1ccncc1.Oc1ccccc1 → OC1=C[C@H]2C=C[C@@H]1N[C@H]2c1ccncc1: 36.8 ± 1.1, 15.8 ± 1.1
- C=CCC=N.c1ccoc1 → N=CC[C@H]1C[C@@H]2C=C[C@H]1O2: 24.4 ± 0.7, -13.3 ± 0.7
- C=COC.N#Cc1ccc(C=N)cc1 → CO[C@H]1C[C@@H]2C=C(C=N)[C@H]1C=C2C#N: 33.5 ± 1.0, -1.2 ± 1.0
- C=C=C=C(Cl)Cl.N=CC1NO1 → ClC1(Cl)C#CCN[C@H]1[C@H]1NO1: 23.2 ± 0.8, -6.6 ± 0.8
- C#CCC=N.C=CC(=C)C → C#CCC1CC(C)=CCN1: 23.9 ± 0.7, -33.9 ± 0.7
- N=C[SiH3].c1ccoc1 → [SiH3][C@H]1N[C@@H]2C=C[C@H]1O2: 21.9 ± 0.6, -5.1 ± 0.6
- C=CC(=C)C.N=CF → CC1=CCC(F)NC1: 28.7 ± 0.6, -32.9 ± 0.6
- C=N.Oc1ccccc1 → O[C@@]12C=C[C@@H](C=C1)CN2: 33.2 ± 0.6, 9.5 ± 0.6
- C=CCC=N.c1ccncc1 → C=CC[C@H]1N[C@@H]2C=C[C@H]1C=N2: 31.7 ± 0.8, 6.0 ± 0.8
- C=CC=C.COc1ccc(C=N)cc1 → C=C[C@H]1C[C@@H]2C=C(C=N)[C@H]1C=C2OC: 34.9 ± 1.0, 1.6 ± 1.0